Computed reactions and barriers (gas phase, electronic energies; products in contact; from a machine-learned potential, ±1.9 kJ/mol)

C/[C:1](=[N:2]/[OH2+:3])[CH2:4]O>>C[C:1]#[N+:2][CH2:4]O.[OH2:3]
broken C1–C4, N2–O3; formed N2–C4
Ea = 85 kJ/mol, reaction energy -175 kJ/mol

C/C(CO)=[N:1]/[OH2+:2]>>C/C(CO)=[NH+:1]/[OH:2]
broken O2–H3; formed N1–H3
Ea = 182 kJ/mol, reaction energy -82 kJ/mol


CC(=O)[O:2]C/C=N\[OH2+:1]>>CC(=O)[OH+:2]C/C=N\[OH:1]
broken O1–H3; formed O2–H3
Ea = 3 kJ/mol, reaction energy -4 kJ/mol